Isomers, calculated energies in kJ/mol (gas phase, electronic energies; best shapes found; ±3 kJ/mol)

CC[C@]12NC(=O)O[C@H]1S2  0
CCC1=NC(=O)OC1S  7
CCC(S)(C=O)N=C=O  39
CC[C@]1(N=C=O)S[C@@H]1O  66